Computed reactions, easiest found (electronic energies, gas phase; relative to separate molecules; machine-learned potential, ±0.5 kcal/mol)

**C=C(C)COCOC.c1ccoc1**
* C=C(COCOC)CC1CC=CO1, Ea = 41 kcal/mol   reaction energy -6 kcal/mol  (addition)